Computed reactant, transition state and product (gas phase, no zero-point energy; ±3 kJ/mol)

COCC1CCCNC1 → C=CCC(CN)COC

Reactant (Å):
C 2.782 -1.417 -1.907
O 2.089 -0.667 -0.937
C 0.755 -1.109 -0.808
C 0.056 -0.285 0.248
C 0.082 1.215 -0.082
C -1.097 1.951 0.575
C -1.513 1.253 1.858
N -2.073 -0.063 1.528
C -1.393 -0.730 0.413
H 2.301 -1.333 -2.886
H 3.792 -1.022 -1.969
H 2.826 -2.475 -1.630
H 0.236 -1.003 -1.771
H 0.741 -2.173 -0.537
H 0.575 -0.453 1.196
H 1.028 1.641 0.247
H 0.044 1.343 -1.167
H -1.958 1.971 -0.094
H -0.830 2.986 0.783
H -2.272 1.828 2.386
H -0.637 1.184 2.518
H -2.039 -0.657 2.344
H -1.456 -1.808 0.567
H -1.931 -0.515 -0.517

Transition state (Å), 311 kJ/mol above it:
C 2.819 -1.329 -1.949
O 2.144 -0.627 -0.934
C 0.794 -1.014 -0.850
C 0.111 -0.180 0.215
C 0.054 1.315 -0.143
C -1.036 2.022 0.670
C -1.358 1.251 1.921
N -2.146 0.142 1.250
C -1.267 -0.791 0.482
H 2.374 -1.134 -2.929
H 3.850 -0.987 -1.951
H 2.798 -2.410 -1.765
H 0.295 -0.857 -1.817
H 0.729 -2.085 -0.611
H 0.702 -0.293 1.125
H 1.062 1.717 0.016
H -0.139 1.413 -1.215
H -2.432 0.945 0.501
H -0.847 3.080 0.833
H -2.049 1.788 2.567
H -0.571 0.791 2.533
H -2.830 -0.354 1.820
H -1.165 -1.720 1.042
H -1.781 -1.014 -0.454

Product (Å), at 44 kJ/mol:
C 2.772 -1.942 -0.670
O 1.990 -0.873 -0.195
C 0.613 -1.118 -0.378
C -0.187 0.041 0.186
C 0.160 1.331 -0.550
C -0.277 2.607 0.107
C -0.780 2.745 1.333
N -2.078 -1.377 0.937
C -1.680 -0.258 0.083
H 2.622 -2.098 -1.744
H 3.813 -1.690 -0.490
H 2.531 -2.871 -0.145
H 0.394 -1.241 -1.450
H 0.341 -2.051 0.131
H 0.076 0.131 1.242
H 1.242 1.374 -0.690
H -0.267 1.286 -1.558
H -3.083 -1.400 1.032
H -0.134 3.503 -0.490
H -1.033 3.721 1.719
H -0.949 1.899 1.986
H -1.814 -2.262 0.523
H -1.930 -0.407 -0.975
H -2.233 0.620 0.413

Bond lengths, start to saddle to product (Å; atoms in order): C6-H18 1.09, 1.77, 4.98; C7-N8 1.47, 1.52, 4.34; N8-H18 2.60, 1.13, 1.01